Loss of carbon dioxide, calculated barrier and reaction energy (gas phase, no zero-point energy; products apart; closed-shell steps only; machine-learned potential)

barrier, reaction energy in kJ/mol
CC(C)(OC=O)C1=CC1 → CC(C)=C1CC1.O=C=O: 185 ± 2, -141 ± 2
O=C(O)C/C=C\B(O)O → C=CCB(O)O.O=C=O: 197 ± 3, -6 ± 3
O=CNCC(=O)O → O=C=O.[CH2-]/[NH+]=C\O: 217 ± 2, 222 ± 2
CC(C)NCC(=O)O → CNC(C)C.O=C=O: 310 ± 2, -15 ± 2
O=C(O)c1ccnc(O)c1 → O=C=O.Oc1ccccn1: 321 ± 3, -18 ± 3
O=C(O)CN[SiH3] → CN[SiH3].O=C=O: 326 ± 2, -17 ± 2
O=C(O)CNCCO → CNCCO.O=C=O: 327 ± 2, -15 ± 2
N#CNCC(=O)O → CNC#N.O=C=O: 333 ± 2, -23 ± 2
O=C(O)Cc1ccnc(O)c1 → Cc1ccnc(O)c1.O=C=O: 336 ± 3, -30 ± 3
O=C(O)CNBr → CNBr.O=C=O: 336 ± 2, -20 ± 2
O=C(O)CNCl → CNCl.O=C=O: 337 ± 2, -21 ± 2
CONCC(=O)O → CNOC.O=C=O: 338 ± 2, -19 ± 2
O=C(O)CNOc1ccccc1 → CNOc1ccccc1.O=C=O: 339 ± 4, -21 ± 4
O=C(O)CNS → CNS.O=C=O: 341 ± 2, -15 ± 2